Computed reactions, easiest found (electronic energies, gas phase; relative to separate molecules; products in contact; machine-learned potential)

Reactant: CC(C)CN=C=S.c1ccncc1
Product: CC(C)C/N=C(/[S-])[n+]1ccccc1
Barrier: 18 ± 1 kcal/mol
Reaction energy: 18 ± 1 kcal/mol

Reactant: CC(C)CN=C=S.c1ccncc1
Product: CC(C)CN1C(=S)[C@H]2C=C[C@@H]1N=C2
Barrier: 44 ± 1 kcal/mol
Reaction energy: 8 ± 1 kcal/mol

Reactant: CC(C)CN=C=S.c1ccncc1
Product: CC(C)C/N=C1/S[C@H]2C=C[C@@H]1N=C2
Barrier: 51 ± 1 kcal/mol
Reaction energy: 18 ± 1 kcal/mol

Reactant: CC(C)CN=C=S.c1ccncc1
Product: CC(C)/C=N/C(=S)C1C=CC=NC1
Barrier: 60 ± 1 kcal/mol
Reaction energy: 22 ± 1 kcal/mol

Reactant: CC(C)CN=C=S.c1ccncc1
Product: CC(C)C/N=C/[S-].c1cccc[n+]#1
Barrier: 85 ± 2 kcal/mol
Reaction energy: 81 ± 2 kcal/mol